Calculated reaction energies (gas phase, electronic energies; products apart; closed-shell steps only; from a machine-learned potential, ±0.5 kcal/mol)

CCC(=[CH2:1])[NH:2]C#N>>CC/C([CH3:1])=[N:2]\C#N
broken N2-H3; formed C1-H3
reaction energy -7.0 kcal/mol

CC[C:2](=[CH2:1])[NH:3]C#[N:4]>>C(=[NH:3])=[NH:4].CC[C:2]#[CH:1]
broken C1-H5, C2-N3; formed N4-H5
reaction energy 37.8 kcal/mol

CCC(=[CH2:1])[NH:2]C#N>>CC/C([CH3:1])=[N:2]/C#N
broken N2-H3; formed C1-H3
reaction energy -7.4 kcal/mol

C=[C:1]([CH2:2]C)[NH:3]C#[N:4]>>C(=[NH:3])=[NH:4].C=[C:1]=[CH:2]C
broken C1-N3, C2-H5; formed N4-H5
reaction energy 37.2 kcal/mol

C=C(NC#[N:2])[CH2:1]C>>C=C1N[C][NH:2][CH:1]1C
broken C1-H3; formed C1-N2, N2-H3
reaction energy 14.4 kcal/mol

C=C(C[CH3:1])N[C:2]#[N:3]>>C=C1C[CH2:1][C:2](=[NH:3])N1
broken C1-H4; formed C1-C2, N3-H4
reaction energy -15.4 kcal/mol